Computed barriers for different R in [R]C=CC(C)=O with methanethiol (addition) (gas phase, no zero-point energy; relative to separate molecules; lowest routes found; from a machine-learned potential, ±3 kJ/mol)

R = dihydroxyboryl: CC(=O)/C=C/B(O)O.CS → C/C(O)=C/C(CS)B(O)O

barrier, kJ/mol
CC(=O)/C=C/NC(C)=O.CS → CC(=O)NC(/C=C(/C)O)CS: 181
CC(=O)/C=C/Cl.CS → C/C(O)=C/C(Cl)CS: 189
CC(=O)/C=C/B(O)O.CS → C/C(O)=C/C(CS)B(O)O: 190
CC(=O)/C=C/CF.CS → C/C(O)=C/C(CF)CS: 196
CC(=O)/C=C/OC(C)=O.CS → CC(=O)OC(/C=C(/C)O)CS: 200
CC(=O)/C=C/CCO.CS → C/C(O)=C/C(CS)CCO: 203